Easiest reactions found, calculated (gas phase, electronic energies; products apart)

product, reaction energy, barrier (kcal/mol)

# C#CC(P)CC
CCC=C=CP	-3 ± 1	53 ± 1
C=C.C=C=CP	24 ± 1	58 ± 1
PC1=CCCC1	-30 ± 1	74 ± 1
# C1=NC2PN2C1
C1=NCC=NP1	-13 ± 1	38 ± 1
C1=NC2CN2P1	1 ± 1	38 ± 1
Pn1ccnc1	-28 ± 1	43 ± 1
C1=NCCN=P1	-5 ± 1	45 ± 1
C1=CNPC=N1	-15 ± 1	52 ± 1
# N=NOC([O-])=C=[S+]N
NSc1[nH+]noc1[O-]	-44 ± 1	7 ± 1
N#N.N[S+]=C=C([O-])O	-80 ± 1	15 ± 1
N=NOC(=C=O)SN	-14 ± 1	23 ± 1
N[S+]=C=C([O-])NN=O	-3 ± 1	30 ± 1
N=N[C]SN.O=C=O	-55 ± 1	33 ± 1
# CC(=O)NCON=O
CC(=O)NC=O.N=O	2 ± 2	37 ± 1
C=NC(C)=O.O=NO	27 ± 1	39 ± 1
C=O.CC(=N)ON=O	36 ± 1	44 ± 1
C/C(O)=N\CON=O	14 ± 1	45 ± 1
C=C(O)NCON=O	24 ± 1	68 ± 1
C.O=C=NCON=O	18 ± 1	87 ± 1